Computed reactions, easiest found (electronic energies, gas phase; reactants and products apart)

**CC(C)C(F)OC=O**

| product | reaction energy (kcal/mol) | barrier (kcal/mol) | kind |
|---|---|---|---|
| CC(C)C=O.O=CF | 17.4 ± 0.6 | 53.4 ± 0.6 |  |
| CC(C)=CF.O=CO | 19.4 ± 0.6 | 56.6 ± 0.6 | loss of formic acid |
| CC(C)=COC=O.F | 16.7 ± 0.6 | 64.2 ± 0.6 | loss of hydrogen fluoride |
| CC(C)C(O)F.[C-]#[O+] | 8.0 ± 0.6 | 65.6 ± 0.6 | loss of carbon monoxide |
| CC(C)C(=O)F.[CH]O | 74.7 ± 0.6 | 101.4 ± 0.6 |  |

* * *

**C/[O+]=C\OC(C)=O**

| product | reaction energy (kcal/mol) | barrier (kcal/mol) | kind |
|---|---|---|---|
| COC1OC(C)=[O+]1 | 17.7 ± 0.3 | 20.1 ± 0.3 | ring closure (ring of 4) |
| C=C(O)O/C=[O+]\C | 21.3 ± 0.3 | 84.4 ± 0.3 | [1,3] hydrogen shift |

* * *

**C=C(OC)/C(Cl)=C1\CN1**

| product | reaction energy (kcal/mol) | barrier (kcal/mol) | kind |
|---|---|---|---|
| COC1=C(Cl)C(=N)CC1 | -48.9 ± 0.7 | 34.9 ± 0.7 | [1,5] shift of a group |
| C=C(OC)C(Cl)=C=NC | -10.3 ± 0.7 | 53.3 ± 0.7 |  |
| C=C(OC)[C@]1(Cl)[C@H]2CN21 | 8.4 ± 0.6 | 64.7 ± 0.6 |  |

* * *

**O[C@@]12C[C@@H](C1)C2=S**

| product | reaction energy (kcal/mol) | barrier (kcal/mol) | kind |
|---|---|---|---|
| O[C@]12C[C@H]1CC2=S | -11.3 ± 0.5 | 25.5 ± 0.5 |  |
| C=C(O)CC=C=S | -18.0 ± 0.5 | 38.4 ± 2.1 |  |
| O=C1CC([C]S)C1 | 18.9 ± 0.5 | 53.5 ± 0.5 |  |
| O=C1CC(C=S)C1 | -26.3 ± 0.5 | 71.2 ± 0.5 |  |
| CC1CC(=O)C1=S | -27.5 ± 0.5 | 72.0 ± 0.5 |  |

* * *

**C=C(CCl)NC.CNN=C1CC1**

| product | reaction energy (kcal/mol) | barrier (kcal/mol) | kind |
|---|---|---|---|
| CN[N-]C1(C/C(CCl)=[NH+]\C)CC1 | 13.7 ± 2.2 | 19.1 ± 0.8 | addition |

* * *

**C#CC(N)(S)C(=C)C**

| product | reaction energy (kcal/mol) | barrier (kcal/mol) | kind |
|---|---|---|---|
| C#CC([NH3+])([S-])C(=C)C | 20.9 ± 0.6 | 31.6 ± 0.6 | [1,3] hydrogen shift |
| C#CC(=N)C(=C)C.S | 10.6 ± 0.6 | 35.5 ± 0.6 | loss of hydrogen sulfide |
| C#CC1(N)SC1(C)C | -8.3 ± 0.6 | 54.2 ± 0.6 |  |
| C#C.C=C(C)C(N)=S | 2.8 ± 0.6 | 63.6 ± 0.6 | loss of acetylene |
| CC1(S)CC=C=C1N | 5.7 ± 0.6 | 72.0 ± 0.6 |  |